Computed activation energies (electronic energies, gas phase; closed-shell steps only)

**COCOSBr**
* C=O.COSBr, Ea = 65 ± 1 kcal/mol  (loss of formaldehyde)
* Br.C1OCSO1, Ea = 66 ± 2 kcal/mol  (loss of hydrogen bromide)
* C.O=COSBr, Ea = 87 ± 2 kcal/mol  (loss of methane)

---

**C=C/C(=[NH+]/[BH-]1CC=C(F)C1)OC**
* C/C=C(/NB1CC=C(F)C1)OC, Ea = 55 ± 1 kcal/mol  ([1,5] hydrogen shift)